Calculated reactions, lowest barriers found (gas phase, no zero-point energy; reactants and products apart; closed-shell steps only)

reaction, barrier, reaction energy (kcal/mol)
CC(C#N)CS.CC1=C2[C-](Cl)[NH+]12 >> CC(C#N)CSC1(C)[C-]2C(Cl)[NH+]21  -1.4 ± 0.9  -53.3 ± 0.9
OC/C=C1\CC(Cl)NS1 >> Cl.OC/C=C1\CC=NS1  27.2 ± 0.7  7.0 ± 0.6
OC/C=C1\CC(Cl)NS1 >> C=C1CC(Cl)NS1.C=O  73.9 ± 2.1  19.8 ± 0.6
OC/C=C1\CC(Cl)NS1 >> N=C(Cl)CC(=S)CCO  74.4 ± 2.1  -4.0 ± 0.6
OC/C=C1\CC(Cl)NS1 >> C=C(CCO)S/N=C/Cl  76.9 ± 0.6  12.8 ± 0.6
N#C/N=C1\CO1 >> O=C1CN=C=N1  29.6 ± 0.5  16.0 ± 0.4
COC(C)(CNCO)SN >> C=O.COC(C)(CN)SN  43.1 ± 0.7  18.5 ± 0.7
COC(C)(CNCO)SN >> C=NCC(C)(OC)SN.O  58.4 ± 0.7  15.8 ± 0.7
COC(C)(CNCO)SN >> C=C(CNCO)SN.CO  64.8 ± 0.7  20.3 ± 0.7
COC(C)(CNCO)SN >> CC(=O)CNCO.CSN  75.9 ± 0.7  -0.2 ± 0.7
CC1=NCPN1.S=CCC1=CC1 >> CC1=NCP(SC2CC23CC3)N1  19.5 ± 0.8  -54.9 ± 0.8
CC1=NCPN1.S=CCC1=CC1 >> CC1=NCPN1[C@H]1C[C@@H]1CC=S  70.6 ± 0.8  -42.9 ± 0.8
CC(CN)(CCCl)SC(=N)P >> C/C(=C/CCl)CN.NC(P)=S  43.0 ± 0.8  14.4 ± 0.8
CC(CN)(CCCl)SC(=N)P >> CC(S)(CN)CCCl.N=C=P  59.5 ± 0.8  22.6 ± 0.8
CC(CN)(CCCl)SC(=N)P >> C=N.CC(CCCl)SC(=N)P  101.1 ± 0.8  20.4 ± 0.8
CC[C@H]1O[C@H](C)CC(C)(C)O1 >> CCCC(C)(C)OC(=O)CC  88.6 ± 2.1  -15.1 ± 0.4
C[C@]12CC[C@H](C1)C(=O)OC2=S >> CC12CCC(=C(O)OC1=S)C2  79.2 ± 0.8  49.1 ± 0.8
C[C@]12CC[C@H](C1)C(=O)OC2=S >> C[C@]12CC[C@H](C1)OC2=S.[C-]#[O+]  81.8 ± 0.8  14.1 ± 0.8
C[C@]12CC[C@H](C1)C(=O)OC2=S >> CC1(C(=S)OC=O)CC=CC1  94.6 ± 0.8  22.5 ± 0.8
C[C@]12CC[C@H](C1)C(=O)OC2=S >> CC1(C(O)=S)CCC(=C=O)C1  126.1 ± 0.9  21.9 ± 0.8